Loss of methylamine: 6 computed examples (electronic energies, gas phase; products apart; closed-shell steps only; machine-learned potential)

barrier, reaction energy in kcal/mol
CNCC(N)=S>>CN.N=C1CS1  44.7 ± 0.4  +38.7 ± 0.4
CNS/C=C\CF>>CN.F/C=C/C=S  48.6 ± 0.6  +9.1 ± 0.5
CC(CN)N(C)C>>C=CN(C)C.CN  78.1 ± 0.5  +20.2 ± 0.5
NC[C@H](O)C[C@H]1CO1>>CN.O=CCC1CO1  82.6 ± 2.1  +18.7 ± 0.6
CC(C)(C)CCCN>>C=CC(C)(C)C.CN  83.6 ± 2.1  +24.3 ± 0.6
CC#CC(=N)CN>>CC#CC#N.CN  92.8 ± 0.5  +10.3 ± 0.5